Isomers by computed energy, kcal/mol (gas phase, no zero-point energy; best shapes found; ±0.5 kcal/mol)

C/C(N)=N\NCN  0.0
CC(=N)NNCN  0.3
CC(N)/N=N/CN  7.5
C=C(N)NNCN  13.6